Calculated reaction energies (gas phase, electronic energies; reactants and products apart; closed-shell steps only; machine-learned potential)

Start: O=C1C=C[C@@H]2C(=S)[C@]12O
* O=C1C=CC=C(S)C1=O, energy change -32 ± 1 kcal/mol

* * *

Start: CN1CC1=O.C[C@@H]1C2=C(O)[C@@H]21
* CNCC(=O)OC1=C2[C@H]1[C@@H]2C, energy change -38 ± 1 kcal/mol
* C[C@H]1C2=C(O)[C@]21O[C@H]1CN1C, energy change -12 ± 1 kcal/mol  (addition)

* * *

Start: CN[C@@H](C)[C@](C)(N)NC
* CN.CNC(C)C(C)=N, energy change +14 ± 1 kcal/mol  (loss of methylamine)
* C/N=C(/C)C(C)NC.N, energy change +13 ± 1 kcal/mol  (loss of ammonia)

* * *

Start: C/C(S)=C(/N)O.CCN(O)C=N
* CCN(O)CNC(N)(O)C(C)=S, energy change -7 ± 1 kcal/mol  (addition)

* * *

Start: S=C=NCCl.c1ccoc1
* S=C1[C@@H]2C=C[C@@H](O2)N1CCl, energy change 0 ± 1 kcal/mol  ([4+2] cycloaddition)
* S=C(/N=C\Cl)C1C=COC1, energy change +4 ± 1 kcal/mol  (addition)
* S/C(=N/CCl)c1ccoc1, energy change -7 ± 1 kcal/mol  (addition)

* * *

Start: CCSC1(C)N=CN=CO1
* CCS/C(C)=N\C=N/C=O, energy change +5 ± 1 kcal/mol  (ring opening)
* CCSC1N=CN=C(C)O1, energy change -3 ± 1 kcal/mol  ([1,5] shift of a group)
* CCSC1=NC=NC(C)O1, energy change -6 ± 1 kcal/mol  ([1,5] shift of a group)
* C[C@@]12NC=N[C@@H](CCS1)O2, energy change -11 ± 1 kcal/mol
* CC12OCN=CN1CCS2, energy change -4 ± 1 kcal/mol

* * *

Start: CN(C=O)NS.CSC1=COC1
* CS[C@@H]1CO[C@H]1N(S)N(C)C=O, energy change -30 ± 1 kcal/mol  (addition)

* * *

Start: Cl.S=C=NCS
* S=C(Cl)NCS, energy change -11 ± 1 kcal/mol  (addition)
* SC/N=C(/S)Cl, energy change 0 ± 1 kcal/mol  (addition)

* * *

Start: COCCN=C=S
* C=COC.N#CS, energy change +25 ± 1 kcal/mol
* COC(C)SC#N, energy change 0 ± 1 kcal/mol
* COC1CN1C=S, energy change +28 ± 1 kcal/mol
* CSC1=NCCO1, energy change -10 ± 1 kcal/mol
* COC(=S)N1CC1, energy change +15 ± 1 kcal/mol
* C=COC.N=C=S, energy change +16 ± 1 kcal/mol

* * *

Start: C=C(N)SSC1NCNC1=S
* CC(N)=S.S=C1NCNC1=S, energy change -2 ± 1 kcal/mol
* CC(=N)SSC1NCNC1=S, energy change -6 ± 1 kcal/mol  ([1,3] hydrogen shift)
* C=C(N)S.S=C1NCNC1=S, energy change +14 ± 1 kcal/mol

* * *

Start: NPC1(N=O)CC1=O
* [NH2+]=PC1(N[O-])CC1=O, energy change +12 ± 2 kcal/mol  ([1,3] hydrogen shift)
* NPO/N=C1/CC1=O, energy change -9 ± 1 kcal/mol  ([1,3] shift of a group)

* * *

Start: CC(C)CN=C=S.S
* CC(C)CN=C(S)S, energy change -1 ± 1 kcal/mol  (addition)